Computed reactions and barriers (gas phase, no zero-point energy; products apart; closed-shell steps only; ±0.6 kcal/mol)

COP(=O)(OC)[CH2:1][CH2:2][Cl:3]>>COP(=O)(OC)[CH:1]=[CH2:2].[ClH:3]
broken C1–H4, C2–Cl3; formed Cl3–H4
energy change 19.7 kcal/mol   Ea = 60.9 kcal/mol

COP(OC)([CH2:1]CCl)=[O:2]>>COP(OC)(=[CH:1]CCl)[OH:2]
broken C1–H3; formed O2–H3
energy change 38.3 kcal/mol   Ea = 62.5 kcal/mol

CO[P:1](C[CH2:3]Cl)(OC)=[O:2]>>CO[P:1]1(OC)([OH:2])C[CH:3]1Cl
broken C3–H4; formed P1–C3, O2–H4
energy change 58.8 kcal/mol   Ea = 73.5 kcal/mol

CO[P:2](=O)(OC)[CH2:1][CH2:3][Cl:4]>>CO[P:2](=O)(OC)[Cl:4].[CH2:1]=[CH2:3]
broken C1–P2, C3–Cl4; formed P2–Cl4
energy change 12.8 kcal/mol   Ea = 85.2 kcal/mol

CO[P:1](=O)(CCCl)[O:2][CH3:3]>>CO[PH:1](=O)CCCl.[O:2]=[CH2:3]
broken P1–O2, C3–H4; formed P1–H4
energy change 46.8 kcal/mol   Ea = 95.5 kcal/mol

COP(OC)([CH2:1][CH2:3]Cl)=[O:2]>>COP(OC)(=[CH2:1])[O:2][CH2:3]Cl
broken C1–C3; formed O2–C3
energy change 52.1 kcal/mol   Ea = 105.0 kcal/mol

OC1=CC[CH:2]([NH2:1])[O:3]NC1>>O/C(=C/C[CH:2]=[NH:1])CN[OH:3]
broken N1–H4, C2–O3; formed O3–H4
energy change 12.5 kcal/mol   Ea = 53.7 kcal/mol

NC1C[CH:1]=C([OH:2])CNO1>>NC1C[CH2:1]C(=[O:2])CNO1
broken O2–H3; formed C1–H3
energy change -12.2 kcal/mol   Ea = 60.8 kcal/mol

N[CH:1]1[CH2:2]C=C(O)CN[O:3]1>>N/[CH:1]=[CH:2]\C=C(\O)CN[OH:3]
broken C1–O3, C2–H4; formed O3–H4
energy change 8.7 kcal/mol   Ea = 62.6 kcal/mol

O[C:4]1=C[CH2:3][CH:2]([NH2:1])ONC1>>O[CH:4](C=[CH2:3])CNO[CH:2]=[NH:1]
broken N1–H5, C2–C3; formed C4–H5
energy change 14.2 kcal/mol   Ea = 67.1 kcal/mol

NC1CC=C(O)[CH2:1][NH:2][O:3]1>>N[C@@H]1CC=C(O)[C@@H:1]([NH2:2])[O:3]1
broken C1–H4, N2–O3; formed C1–O3, N2–H4
energy change -40.7 kcal/mol   Ea = 86.3 kcal/mol

COP(OCc1ccco1)([CH3:1])=[O:2]>>COP(OCc1ccco1)(=[CH2:1])[OH:2]
broken C1–H3; formed O2–H3
energy change 43.8 kcal/mol   Ea = 67.7 kcal/mol

CO[P:1](C)(=O)[O:2][CH2:3]c1ccco1>>CO[PH:1](C)=O.c1coc([CH:3]=[O:2])c1
broken P1–O2, C3–H4; formed P1–H4
energy change 38.9 kcal/mol   Ea = 94.6 kcal/mol

C[P:1](=O)(OCc1ccco1)[O:2][CH3:3]>>C[PH:1](=O)OCc1ccco1.[O:2]=[CH2:3]
broken P1–O2, C3–H4; formed P1–H4
energy change 47.1 kcal/mol   Ea = 101.1 kcal/mol

CC1([C:1]#[N:2])CCN([NH2:3])C1>>CC12CCN(C1)[NH:3][C:1]2=[NH:2]
broken N3–H4; formed C1–N3, N2–H4
energy change -0.7 kcal/mol   Ea = 72.7 kcal/mol

CC1(C#N)C[CH2:1][N:2](N)C1>>CC1(C#N)C[CH-:1][NH+:2](N)C1
broken C1–H3; formed N2–H3
energy change 59.1 kcal/mol   Ea = 82.8 kcal/mol

CC1C[C:1](=C=[O:2])[N:3]1[CH3:4]>>CC(C[C:1]#C[OH:2])[N:3]=[CH2:4]
broken C1–N3, C4–H5; formed O2–H5
energy change 10.8 kcal/mol   Ea = 57.1 kcal/mol

N1PC(=[CH2:1])[S:4][CH2:3][CH2:2]1>>[NH+](=[PH]=C([CH3:1])[S-:4])[CH:2]=[CH2:3]
broken C2–H5, C3–S4; formed C1–H5
energy change 7.9 kcal/mol   Ea = 45.0 kcal/mol

C=C1[PH:1]NCC[S:2]1>>C=C1[P-:1]NCC[SH+:2]1
broken P1–H3; formed S2–H3
energy change 58.7 kcal/mol   Ea = 61.7 kcal/mol

C=C1P[NH:1][CH2:2][CH2:3]S1>>C=C(P[N:1]=[CH2:2])S[CH3:3]
broken N1–H4, C2–C3; formed C3–H4
energy change 20.8 kcal/mol   Ea = 106.2 kcal/mol